Isomers by computed energy, kJ/mol (electronic energies, gas phase; best shapes found; from a machine-learned potential, ±2 kJ/mol)

isomer,energy
C[C@H]1S[C@H]2OC[C@@H]1S2,0
CC1=CCOC(S)S1,40
C[C@H]1S[C]S[C@H]1CO,113
C[C@@H](S)[C@@H]1CO[C]S1,152

isomer,energy
CO/P=C(/F)C(C)C,0
CCC/C(F)=P/OC,0
COP[C@]1(F)C[C@H]1C,32